Computed reactions and their energies (gas phase, no zero-point energy; products apart; from a machine-learned potential, ±3 kJ/mol)

From O=C1NCC1(Cl)C#CBr

| product | reaction energy (kJ/mol) | kind |
|---|---|---|
| C=[NH+]/C([O-])=C(/Cl)C#CBr | 104 | ring opening |
| C=C(Cl)C#CBr.N=C=O | 18 | retro-[2+2] cycloaddition |
| OC1=NCC1(Cl)C#CBr | 64 | [1,3] hydrogen shift |
| Cl.O=C1NC=C1C#CBr | 120 | loss of hydrogen chloride |
| O=CN1CC1(Cl)C#CBr | 84 |  |